Computed reactions, easiest found (gas phase, electronic energies; reactants and products apart; machine-learned potential)

reaction, reaction energy, barrier (kJ/mol)
CC(=O)O.CCO>>CCOC(C)(O)O,1 ± 1,157 ± 1
CC(=O)O.CCO>>CCOC(C)=O.O,-16 ± 1,174 ± 1
CC(=O)O.CCO>>CC(=O)C(C)O.O,21 ± 1,331 ± 1
C=[O+][O-].Cc1ccc(CC(=O)O)cc1>>C[C@@]12C=CC(CC(=O)O)=C[C@@H]1OOC2,-135 ± 2,34 ± 3
C=[O+][O-].CP(C)CC(=O)O>>CP(C)CC1(O)OCOO1,-168 ± 3,3 ± 3
C=[O+][O-].CP(C)CC(=O)O>>C=O.CP(C)(=O)CC(=O)O,-535 ± 3,9 ± 3
C=[O+][O-].CP(C)CC(=O)O>>CP(CCOO)CC(=O)O,-221 ± 3,77 ± 3
C=[O+][O-].CP(C)CC(=O)O>>CP(C)C=C=O.OCOO,-62 ± 3,100 ± 3
C=[O+][O-].CP(C)CC(=O)O>>C=O.CP(C)CC(=O)[OH+][O-],120 ± 3,113 ± 3
C=[O+][O-].CP(C)CC(=O)O>>CP(C)CC1(O)COOO1,65 ± 3,122 ± 3
O=C(O)CF.O=CO>>O=C(CF)OC(O)O,0 ± 2,54 ± 2
O=C(O)CF.O=CO>>O=COC(O)(O)CF,5 ± 2,55 ± 2
O=C(O)CF.O=CO>>O[C@H]1O[C@@](O)(CF)O1,63 ± 2,177 ± 3
O=C(O)CF.O=CO>>O/C(=C/F)OC(O)O,121 ± 2,198 ± 2
C=CCC(=O)O.O=CO>>C=CCC(=O)OC(O)O,0 ± 2,58 ± 2
C=CCC(=O)O.O=CO>>C=CCC(O)(O)OC=O,7 ± 2,60 ± 2
C=CCC(=O)O.O=CO>>CC(CC(=O)O)OC=O,-81 ± 2,144 ± 2
CP(C)CC(=O)O.O=CO>>CP(C)CC(=O)OC(O)O,0 ± 3,56 ± 3
COC(=O)CC(=O)O.O=CO>>COC(=O)CC(=O)OC(O)O,3 ± 2,58 ± 2
COC(=O)CC(=O)O.O=CO>>COC(=O)/C=C(/O)OC(O)O,70 ± 2,165 ± 2
COC(=O)CC(=O)O.O=CO>>CO/C(=C\C(=O)O)OC(O)O,106 ± 2,177 ± 2
NCC(=O)O.O=CO>>NCC(=O)OC(O)O,0 ± 2,64 ± 2
NCC(=O)O.O=CO>>NCC(O)(O)OC=O,1 ± 2,66 ± 2
NCC(=O)O.O=CO>>O=C(O)CNC(O)O,1 ± 2,162 ± 2